Addition, calculated barrier (gas phase, no zero-point energy; relative to separate molecules; closed-shell steps only)

(barrier; kcal/mol)
- CON1OC=C1C.NC1=NOC(Cl)=N1 → CON1OC(N2OC(Cl)N=C2N)=C1C: 65.8 ± 1.0
- FC1=NNCO1.N#COP1CS1 → N=C(OP1CS1)C1(F)N=NCO1: 36.4 ± 0.8
- CC1(O)CC=N1.N/C(O)=C(/N)S → C[C@@]1(O)C[C@@H]([C@@](N)(O)C(N)=S)N1: 11.8 ± 0.8
- C=C1CCN1Cl.FCC=C=S → FC/C=C\SCC1=CCN1Cl: 31.1 ± 0.8
- C=C(S)C(=O)O.S=C1CC(Br)=N1 → O=C(O)C(=S)CC1(Br)CC(=S)N1: 18.7 ± 0.8
- CO[C-]1[S+]2OC12N.SC1=CC=CC1 → N[C@@]12O[S+]1[C-]2OC[C@H]1C=C[C@H](S)C1: 57.7 ± 0.9
- C#CC(C)(O)O.CB(CO)CF → CB(CF)CO/C=C/C(C)(O)O: 48.9 ± 0.8
- O=C(Cl)CCF.O=C=C1C2CN12 → O/C(O/C(Cl)=C\CF)=C1\C2CN12: 35.3 ± 0.9
- C=C1CNN1O.CC1OC=NO1 → C[C@@H]1O[N-][C@@H](CC2=[N+](O)NC2)O1: 34.7 ± 2.2
- O=C=C1SC1Cl.SC=C=C1CC1 → O=C(C(C=S)=C1CC1)[C@@H]1S[C@H]1Cl: 16.8 ± 0.8